Isomers, calculated energies in kJ/mol (gas phase, no zero-point energy; best shapes found; from a machine-learned potential)

| isomer | energy |
|---|---|
| O=C=CCOc1ccccc1 | 0 |
| O=C1C=CO[C@@H]2C=CC=C[C@@H]12 | 11 ± 2 |
| C=CC(=O)C1C=CC=CC1=O | 24 ± 2 |
| O=C1[C@@H]2C=C[C@H]3C=C2OC[C@@H]13 | 271 ± 2 |

| isomer | energy |
|---|---|
| O/C=C/N=C=CCO | 0 |
| OCC#C/N=C/CO | 47 ± 2 |
| C=C=C=NC(O)CO | 49 ± 2 |
| OC/C=N/C=C1\CO1 | 53 ± 2 |
| O/C=C/NC#CCO | 71 ± 2 |
| OCC#CNC1CO1 | 115 ± 2 |

| isomer | energy |
|---|---|
| O=c1ccn(O)o1 | 0 |
| O=C1CC=[N+]([O-])O1 | 1 ± 2 |
| C=CC(=O)ON=O | 4 ± 2 |
| O=C=CC[N+](=O)[O-] | 61 ± 2 |
| O=C=CCON=O | 66 ± 2 |

| isomer | energy |
|---|---|
| C/C=C(\O)C=O | 0 |
| CCC(=O)C=O | 4 ± 1 |
| C/C=C(/O)C=O | 15 ± 1 |
| C=C(C=O)OC | 78 ± 1 |
| C/C=C1/OC1O | 145 ± 1 |